Calculated reactions (gas phase, no zero-point energy; relative to separate molecules; closed-shell steps only; from a machine-learned potential)

CCC(CO)C(=O)O
- C=O.CCC=C(O)O: barrier 2.01 ± 0.01 eV
- CCC1COC1(O)O: barrier 2.41 ± 0.01 eV
- CCC1COC1=O.O: barrier 2.58 ± 0.01 eV
- C=C(CC)C(=O)O.O: barrier 2.62 ± 0.02 eV
- CCCCO.O=C=O: barrier 3.35 ± 0.01 eV
- CCC(CO)=C(O)O: barrier 3.42 ± 0.01 eV
- CCC(=C=O)CO.O: barrier 3.58 ± 0.01 eV
- C=O.CCCC(=O)O: barrier 4.05 ± 0.02 eV

* * *

O=C1CN([BH-]2CCOC2=O)C=[NH+]1
- O=C1CN(B2CCOC2=O)CN1: barrier 1.58 ± 0.04 eV
- O=C1OCC[BH-]1N1C=[N+]=C(O)C1: barrier 2.53 ± 0.04 eV
- N=C/[N+](=C\C=O)[BH-]1CCOC1=O: barrier 3.11 ± 0.04 eV
- O=C1C=[NH+]C([BH-]2CCOC2=O)N1: barrier 3.38 ± 0.04 eV
- CC(=O)N/C=N\B1CCOC1=O: barrier 4.08 ± 0.04 eV

* * *

C=CCC(CF)C(=O)O
- C[C@H]1C[C@@H](CF)C(=O)O1: barrier 2.32 ± 0.03 eV
- C[C@H]1C[C@H](CF)C(=O)O1: barrier 2.42 ± 0.03 eV
- O=C1OCCCC1CF: barrier 2.78 ± 0.03 eV
- CC1CC(CF)=C(O)O1: barrier 3.16 ± 0.03 eV

* * *

C/C=C(\C=O)C(C)Br
- C=C/C(=C\O)C(C)Br: barrier 1.44 ± 0.03 eV
- Br.C=C/C(C=O)=C/C: barrier 2.11 ± 0.02 eV
- Br.C=C/C(C=O)=C\C: barrier 2.19 ± 0.02 eV
- CC(Br)C1=COCC1: barrier 2.94 ± 0.03 eV

* * *

N#CCC(CC(=O)O)C(=O)O
- N#CCC1CC(O)(O)OC1=O: barrier 1.90 ± 0.03 eV
- N#CCC1CC(=O)OC1(O)O: barrier 2.12 ± 0.03 eV
- N#CCC1CC(=O)OC1=O.O: barrier 2.30 ± 0.03 eV
- N#CCC1=C(O)OC(O)(O)C1: barrier 2.38 ± 0.03 eV
- N#CCC1C=C(O)OC1(O)O: barrier 2.39 ± 0.03 eV
- N=C1CC(CC(=O)O)C(=O)O1: barrier 2.64 ± 0.03 eV
- N#CCC(C=C(O)O)C(=O)O: barrier 3.22 ± 0.03 eV
- N#CCCCC(=O)O.O=C=O: barrier 3.31 ± 0.03 eV
- CC(CC#N)C(=O)O.O=C=O: barrier 3.38 ± 0.03 eV
- N#CCC(=C=O)CC(=O)O.O: barrier 3.65 ± 0.03 eV

* * *

CCOCCN(C)C(C)N
- CC=N.CCOCCNC: barrier 2.36 ± 0.03 eV
- C=COCC.CNC(C)N: barrier 3.04 ± 0.03 eV
- C=CN(C)CCOCC.N: barrier 3.17 ± 0.03 eV
- C.CCOCCN(C)C=N: barrier 3.60 ± 0.03 eV

* * *

C=CC(C)C/C(O)=N/S[SiH2]F
- C[C@H]1CC(=O)N(S[SiH2]F)[C@H]1C: barrier 1.95 ± 0.03 eV
- C[C@H]1C/C(=N/S[SiH2]F)O[C@H]1C: barrier 2.15 ± 0.04 eV
- C=C(O)N(C/C=C\C)S[SiH2]F: barrier 2.49 ± 0.03 eV
- CC1CCO/C(=N\S[SiH2]F)C1: barrier 3.08 ± 0.03 eV
- CC1=CCN(S[SiH2]F)C(O)C1: barrier 3.31 ± 0.03 eV
- C=CC(C)C.O=C=NS[SiH2]F: barrier 3.78 ± 0.03 eV

* * *

C/C=C/C=O.C=CP
- CCC(C=O)CC=P: barrier 1.09 ± 0.02 eV

* * *

CC[CH+]CCCO
- C[C+](C)CCCO: barrier 1.02 ± 0.01 eV

* * *

CC(C(=O)O)N(C)C
- C=NC.CC=C(O)O: barrier 2.91 ± 0.02 eV
- CC(O)N(C)C.[C-]#[O+]: barrier 3.02 ± 0.02 eV
- CCN(C)C.O=C=O: barrier 3.29 ± 0.02 eV
- CC(=C(O)O)N(C)C: barrier 3.40 ± 0.02 eV
- CC1N(C)CC1(O)O: barrier 4.01 ± 0.02 eV

* * *

C=NOC(CF)C(=S)C=O
- O=C/C(=C\CF)SCN=O: barrier 1.29 ± 0.03 eV
- CN1OC(CF)C(=C=O)S1: barrier 2.39 ± 0.03 eV
- CN=O.O=CC(=S)/C=C/F: barrier 2.53 ± 0.03 eV
- C=NOC(=C)C(=S)C=O.F: barrier 2.80 ± 0.03 eV

* * *

CCC(=C=O)C(C)(S)Cl
- CCC(=C=O)C(C)=S.Cl: barrier 1.22 ± 0.03 eV
- CC[C@H]1C(=O)S[C@]1(C)Cl: barrier 1.86 ± 0.03 eV
- CC[C@H]1C(=O)S[C@@]1(C)Cl: barrier 1.87 ± 0.03 eV
- CC(=S)Cl.CCC#CO: barrier 2.55 ± 0.03 eV
- CCC1=C(O)SC1(C)Cl: barrier 2.81 ± 0.03 eV